Computed reactions, easiest found (gas phase, electronic energies; reactants and products apart; closed-shell steps only; from a machine-learned potential)

From C=C(C)C1C=CCC1.COO

| product | barrier (kcal/mol) | reaction energy (kcal/mol) | kind |
|---|---|---|---|
| C=C(C)[C@@H]1CC[C@@H](OOC)C1 | 52 ± 1 | -20 ± 1 | addition |

From [SiH3]C1C=CCC1.[SiH4]

| product | barrier (kcal/mol) | reaction energy (kcal/mol) | kind |
|---|---|---|---|
| [SiH3][C@@H]1CC[C@@H]([SiH3])C1 | 52 ± 1 | -25 ± 1 | addition |
| [SiH3][C@@H]1CCC[C@@H]1[SiH3] | 55 ± 1 | -25 ± 1 | addition |
| [H][H].[SiH3]C1=CC([SiH3])CC1 | 75 ± 1 | +3 ± 1 |  |
| [H][H].[SiH3]C1=CCCC1[SiH3] | 75 ± 1 | +3 ± 1 |  |
| [H][H].[SiH3][C@@H]1C=CC[C@H]1[SiH3] | 79 ± 1 | +7 ± 1 |  |

From C/C(S)=C(\C)NCC=O

| product | barrier (kcal/mol) | reaction energy (kcal/mol) | kind |
|---|---|---|---|
| C=COC(C)(S)C(C)=N | 43 ± 1 | +7 ± 1 | [3,3] sigmatropic shift |
| C=C1NC[C@@H](O)[C@]1(C)S | 50 ± 1 | -9 ± 1 |  |
| CC(=N)C(C)=S.CC=O | 58 ± 2 | +8 ± 1 | loss of acetaldehyde |
| C=C=O.CC(=N)C(C)S | 72 ± 1 | +12 ± 1 | loss of ketene |
| CC1=NCCOC1(C)S | 73 ± 1 | -9 ± 1 |  |
| C=C=C(C)NCC=O.S | 81 ± 1 | +34 ± 1 | loss of hydrogen sulfide |
| C.CC(=C=S)NCC=O | 103 ± 1 | +26 ± 1 | loss of methane |

From O=CC1C=CCC1.O=CO

| product | barrier (kcal/mol) | reaction energy (kcal/mol) | kind |
|---|---|---|---|
| O=CO[C@@H]1CC[C@@H](C=O)C1 | 32 ± 1 | -16 ± 1 | addition |
| O=CO[C@@H]1CCC[C@@H]1C=O | 34 ± 1 | -15 ± 1 | addition |
| O=CO[C@@H]1CCC[C@H]1C=O | 34 ± 1 | -16 ± 1 | addition |
| O=C[C@@H]1CC=C[C@H]1C(O)O | 41 ± 1 | -4 ± 1 | addition |
| O=C[C@@H]1CC=C[C@@H]1C(O)O | 44 ± 1 | -2 ± 1 | addition |

From C=CO.OCCC1C=CCC1

| product | barrier (kcal/mol) | reaction energy (kcal/mol) | kind |
|---|---|---|---|
| O=CC[C@@H]1CCC[C@H]1CCO | 28 ± 1 | -31 ± 1 | addition |
| O=CC[C@@H]1CC[C@@H](CCO)C1 | 32 ± 1 | -30 ± 1 | addition |
| C[C@@H](O)[C@H]1C=CC[C@@H]1CCO | 39 ± 1 | -25 ± 1 | addition |
| C[C@@H](O)[C@@H]1C=C(CCO)CC1 | 41 ± 1 | -26 ± 1 | addition |
| CC=O.OCCC1C=CCC1 | 55 ± 1 | -9 ± 1 | hydrogen shift, carried by another molecule |

From N#C[C@@H]1[C@@H]2CC(=O)[C@]12F

| product | barrier (kcal/mol) | reaction energy (kcal/mol) | kind |
|---|---|---|---|
| C=CC(C#N)C(F)=C=O | 26 ± 1 | +8 ± 1 |  |
| N=C=CC1(F)C=CC1=O | 57 ± 1 | +14 ± 1 |  |
| N#CC1=C(F)CCC1=O | 65 ± 1 | -39 ± 1 |  |
| N#C/C=C(F)\C=C/C=O | 83 ± 1 | -14 ± 1 |  |